Calculated reactions (gas phase, electronic energies; reactants and products apart; closed-shell steps only)

O=C1C[C@@H:1]2[NH:2][C@H:3]1[O:4]2>>O=C(C[CH:1]=[NH:2])[CH:3]=[O:4]
broken C1–O4, N2–C3
barrier 41.0 ± 0.6 kcal/mol   energy change -20.1 ± 0.5 kcal/mol

O=C1C[C@@H:1]2[NH:2][C@H:3]1[O:4]2>>O=C(C[CH:1]=[O:4])[CH:3]=[NH:2]
broken C1–N2, C3–O4
barrier 41.7 ± 0.5 kcal/mol   energy change -22.4 ± 0.5 kcal/mol

C1[C@H]2O[C@@H]([C:2]1=[O:1])[NH:3]2>>C1[C@H]2O[C@H]3[C@:2]1([OH:1])[N:3]23
broken N3–H4; formed O1–H4, C2–N3
barrier 77.8 ± 0.5 kcal/mol   energy change 29.6 ± 0.5 kcal/mol

N#C[C:3](F)(/C=[CH:4]\Br)[CH2:2][CH3:1]>>N#C/[C:3](F)=C\[CH2:4]Br.[CH2:1]=[CH2:2]
broken C1–H5, C2–C3; formed C4–H5
barrier 62.8 ± 0.6 kcal/mol   energy change 24.7 ± 0.6 kcal/mol

CC[C:1](C#N)([F:2])/[CH:3]=C\Br>>CC[C:1](C#N)=[C:3]=CBr.[FH:2]
broken C1–F2, C3–H4; formed F2–H4
barrier 69.8 ± 0.6 kcal/mol   energy change 19.2 ± 0.6 kcal/mol

CC(C(F)(Cl)[SH:2])=[NH:1]>>CC(C(F)(Cl)[S-:2])=[NH2+:1]
broken S2–H3; formed N1–H3
barrier 12.2 ± 0.5 kcal/mol   energy change 10.5 ± 0.5 kcal/mol

CC(=N)[C:1](F)([SH:2])[Cl:3]>>CC(=N)[C:1](F)=[S:2].[ClH:3]
broken C1–Cl3, S2–H4; formed Cl3–H4
barrier 42.1 ± 0.5 kcal/mol   energy change 7.4 ± 0.5 kcal/mol

CC(=N)[C:1](Cl)([F:2])[SH:3]>>CC(=N)[C:1](Cl)=[S:3].[FH:2]
broken C1–F2, S3–H4; formed F2–H4
barrier 50.0 ± 0.5 kcal/mol   energy change 6.5 ± 0.5 kcal/mol

C[C:1](=[NH:2])[C:3](F)(S)[Cl:4]>>C[C:1]#[N:2].F[C:3]S.[ClH:4]
broken C1–C3, N2–H5, C3–Cl4; formed Cl4–H5
barrier 71.6 ± 0.5 kcal/mol   energy change 60.9 ± 0.5 kcal/mol

C=[C:1]=C(S)C=[CH2:2].Cl[CH:4]=[S:3]>>C=[C:1]1C(S)=C[CH2:2][CH:4](Cl)[S:3]1
formed C1–S3, C2–C4
barrier 7.5 ± 0.6 kcal/mol   energy change -57.6 ± 0.7 kcal/mol

C=CC(S)=[C:1]=C.S=[CH:2]Cl>>C=CC(=[SH+])[C:1](=C)[CH:2]([S-])Cl
formed C1–C2
barrier 8.3 ± 0.7 kcal/mol   energy change -8.1 ± 0.7 kcal/mol

C1=C[C:1](=[O:2])N=N1.SC/C=C\C[OH:3]>>SC/C=C\C[O:3][C:1]1([OH:2])C=CN=N1
broken O3–H4; formed C1–O3, O2–H4
barrier 32.9 ± 0.8 kcal/mol   energy change -11.6 ± 0.8 kcal/mol

O=C1C=[CH:1][N:2]=N1.OC/[CH:3]=C\[CH2:4]S>>[O-]C1=C[C@H:1]([C@@H:3](/C=[CH:4]/S)CO)[NH+:2]=N1
broken C4–H5; formed C1–C3, N2–H5
barrier 49.1 ± 2.2 kcal/mol   energy change -2.6 ± 2.2 kcal/mol

O=[C:1]1N=NC=[CH:2]1.SC/C=C\C[OH:3]>>O=[C:1](/N=N\C=[CH2:2])[O:3]C/C=C\CS
broken C1–C2, O3–H4; formed C1–O3, C2–H4
barrier 58.4 ± 0.8 kcal/mol   energy change -12.1 ± 0.8 kcal/mol

C[C@@H:1]1[O:2][C@@H:3]2C[N:4]12>>C/[CH:1]=[N:4]\C[CH:3]=[O:2]
broken C1–O2, C3–N4
barrier 25.5 ± 0.4 kcal/mol   energy change -32.0 ± 0.4 kcal/mol

C[C@@H:1]1[O:2][C@@H:3]2C[N:4]12>>C1[CH:3]=[N:4]1.C[CH:1]=[O:2]
broken C1–N4, O2–C3
barrier 52.9 ± 0.4 kcal/mol   energy change 9.0 ± 0.4 kcal/mol

CC(C)(C)[O:1][CH2:2][OH:3]>>CC(C)(C)[OH:1].[CH2:2]=[O:3]
broken O1–C2, O3–H4; formed O1–H4
barrier 45.6 ± 0.3 kcal/mol   energy change 14.8 ± 0.3 kcal/mol

C[C:1](C)([CH3:2])[O:3]CO>>C[C:1](C)=[CH2:2].OC[OH:3]
broken C1–O3, C2–H4; formed O3–H4
barrier 65.3 ± 0.3 kcal/mol   energy change 16.1 ± 0.3 kcal/mol

C[C:2](C)([CH3:1])[O:3][CH2:4][OH:5]>>C[C:2](C)=[CH2:1].[O:3]=[CH2:4].[OH2:5]
broken C1–H6, C2–O3, C4–O5; formed O5–H6
barrier 67.1 ± 0.3 kcal/mol   energy change 30.1 ± 0.3 kcal/mol

CC(C)(C)O[CH2:1][OH:2]>>CC(C)(C)O[CH:1]=[O:2].[H:3][H:4]
broken C1–H3, O2–H4; formed H3–H4
barrier 85.6 ± 0.3 kcal/mol   energy change 9.1 ± 0.3 kcal/mol

C[C:1](C)(C)[O:2][CH2:3]O>>C[CH:1](C)C.O[CH:3]=[O:2]
broken C1–O2, C3–H4; formed C1–H4
barrier 87.4 ± 2.0 kcal/mol   energy change -8.6 ± 0.3 kcal/mol

N#C[C@@:1]1(Br)[C@H:2]2[CH2:3][N:4]12>>N#C/[C:1](Br)=[CH:2]\[N:4]=[CH2:3]
broken C1–N4, C2–C3
barrier 30.6 ± 2.1 kcal/mol   energy change -28.5 ± 0.5 kcal/mol

N#C[C@@:1]1(Br)[C@H:2]2[CH2:3][N:4]12>>N#C/[C:1](Br)=[N:4]/[CH:2]=[CH2:3]
broken C1–C2, C3–N4
barrier 36.2 ± 0.6 kcal/mol   energy change -32.1 ± 0.5 kcal/mol

N#C[C@@:1]1([Br:2])[C@H:3]2C[N:4]12>>N#C[C:1]1=[N:4]C[CH:3]1[Br:2]
broken C1–Br2, C3–N4; formed Br2–C3
barrier 48.0 ± 0.7 kcal/mol   energy change -24.8 ± 0.5 kcal/mol

Br[C@:2]1(C#[N:1])[C@H]2[CH2:3][N:4]21>>Br[C:2](=C=[NH:1])C1[CH:3]=[N:4]1
broken C2–N4, C3–H5; formed N1–H5
barrier 70.1 ± 0.6 kcal/mol   energy change 14.4 ± 0.5 kcal/mol

N[C:3]1(C([CH3:1])=[O:2])C(=[NH:5])NCS[SiH2:4]1>>N/[C:3]1=C(/[NH2:5])NCS[SiH2:4][O:2]C1=[CH2:1]
broken C1–H6, C3–Si4; formed O2–Si4, N5–H6
barrier 32.8 ± 0.8 kcal/mol   energy change 1.1 ± 0.8 kcal/mol

CC(=O)C1(N)[SiH2][S:1][CH2:2]NC1=N>>CC(=O)C(N)([SiH2][S-:1])C(=N)[NH+]=[CH2:2]
broken S1–C2
barrier 34.8 ± 0.8 kcal/mol   energy change 22.8 ± 0.8 kcal/mol

CC(=[O:1])[C:2]1(N)[SiH2]SCN[C:3]1=[NH:4]>>C/C([OH:1])=[C:2](\N)[SiH2]SCN[C:3]#[N:4]
broken C2–C3, N4–H5; formed O1–H5
barrier 45.5 ± 0.8 kcal/mol   energy change 18.4 ± 0.8 kcal/mol

CC(=O)C1(N)[SiH2]SC[NH:1]C1=[NH:2]>>CC(=O)C1(N)[SiH2]SC[N:1]=C1[NH2:2]
broken N1–H3; formed N2–H3
barrier 45.9 ± 0.8 kcal/mol   energy change -0.8 ± 0.8 kcal/mol

C[C:1](C1(N)[SiH2]SCNC1=[NH:3])=[O:2]>>C[C@@:1]1([OH:2])[C@]2(N)[SiH2]SCNC2=[N:3]1
broken N3–H4; formed C1–N3, O2–H4
barrier 63.2 ± 0.8 kcal/mol   energy change 13.2 ± 0.8 kcal/mol

N=C1NCS[SiH2]C1(N)C([CH3:1])=[O:2]>>N=C1NCS[SiH2]C1(N)C(=[CH2:1])[OH:2]
broken C1–H3; formed O2–H3
barrier 74.1 ± 0.8 kcal/mol   energy change 13.3 ± 0.8 kcal/mol

COC(C)C(=[S:1])[CH2:2][O:3][NH2:4]>>COC(C)C([S:1][NH2+:4][O-:3])=[CH2:2]
broken C2–O3; formed S1–N4
barrier 26.3 ± 0.6 kcal/mol   energy change 18.6 ± 0.6 kcal/mol

COC(C)C(=[S:1])[CH2:2][O:3][NH2:4]>>COC(C)C([SH:1])=[CH2:2].[O:3]=[NH:4]
broken C2–O3, N4–H5; formed S1–H5
barrier 35.7 ± 0.6 kcal/mol   energy change 21.2 ± 0.6 kcal/mol

COC(C)C(=S)[CH2:1][O:2][NH2:3]>>COC(C)C(=S)[CH:1]=[O:2].[NH3:3]
broken C1–H4, O2–N3; formed N3–H4
barrier 50.2 ± 0.7 kcal/mol   energy change -34.1 ± 0.6 kcal/mol

COC(C)C(=[S:1])[CH2:2]ON>>COC(C)/C([SH:1])=[CH:2]\ON
broken C2–H3; formed S1–H3
barrier 56.0 ± 0.6 kcal/mol   energy change -1.4 ± 0.6 kcal/mol

CO[CH:1](C)C(CON)=[S:2]>>CO/[C:1](C)=C(\CON)[SH:2]
broken C1–H3; formed S2–H3
barrier 57.8 ± 0.6 kcal/mol   energy change -1.6 ± 0.6 kcal/mol

CC[Si@@H:1]1C[C@H:2]([F:3])[CH2:4]1>>CC[SiH:1](C[CH:2]=[CH2:4])[F:3]
broken Si1–C4, C2–F3; formed Si1–F3
barrier 38.0 ± 0.5 kcal/mol   energy change -43.7 ± 0.5 kcal/mol

CC[Si@@H:1]1[CH2:2][C@H:3](F)[CH2:4]1>>CC[SiH:1]=[CH2:2].F[CH:3]=[CH2:4]
broken Si1–C4, C2–C3
barrier 71.4 ± 0.6 kcal/mol   energy change 52.8 ± 0.5 kcal/mol

CC[Si@@H]1[CH2:1][C@H:2](F)[CH2:3]1>>CC[SiH](/[CH:1]=[CH:2]/F)[CH3:3]
broken C1–H4, C2–C3; formed C3–H4
barrier 80.0 ± 2.1 kcal/mol   energy change -2.9 ± 0.5 kcal/mol

C[CH2:1][Si@@H:2]1C[C@H](F)[CH2:3]1>>C/[CH:1]=[SiH:2]\CC(F)[CH3:3]
broken C1–H4, Si2–C3; formed C3–H4
barrier 84.0 ± 0.5 kcal/mol   energy change 25.7 ± 0.5 kcal/mol

C[CH2:1][Si@@H:2]1C[C@H](F)[CH2:3]1>>C/[CH:1]=[SiH:2]/CC(F)[CH3:3]
broken C1–H4, Si2–C3; formed C3–H4
barrier 84.5 ± 0.5 kcal/mol   energy change 25.8 ± 0.5 kcal/mol

C[C@@H:1](C#[N:2])[O:3][C@H:4](C)CF>>C[C:4](CF)=[O:3].C[CH:1]=C=[NH:2]
broken C1–O3, C4–H5; formed N2–H5
barrier 61.4 ± 0.6 kcal/mol   energy change 27.0 ± 0.6 kcal/mol

C[C@H](CF)[O:3][C@H:2](C#N)[CH3:1]>>CC(CF)[OH:3].N#C[CH:2]=[CH2:1]
broken C1–H4, C2–O3; formed O3–H4
barrier 70.4 ± 0.6 kcal/mol   energy change 13.5 ± 0.6 kcal/mol

C[C@@H](C#N)[O:1][C@H:2](C)[CH2:3]F>>C/[CH:2]=[CH:3]/F.CC(C#N)[OH:1]
broken O1–C2, C3–H4; formed O1–H4
barrier 74.4 ± 0.6 kcal/mol   energy change 16.9 ± 0.6 kcal/mol

C[C@@H](C#[N:1])O[C@H:2](C)CF>>C[C@H]1[C][NH:1][C@@:2](C)(CF)O1
broken C2–H3; formed N1–C2, N1–H3
barrier 77.6 ± 0.6 kcal/mol   energy change 26.3 ± 0.6 kcal/mol

C[C@@H](O[C@@H](C)[C:1]#[N:2])[CH2:3]F>>C[C@H]1O[C@@H](C)[C:1](=[NH:2])[C@@H:3]1F
broken C3–H4; formed C1–C3, N2–H4
barrier 94.2 ± 0.7 kcal/mol   energy change -4.4 ± 0.6 kcal/mol